Loss of methanol: 6 computed examples (electronic energies, gas phase; products apart; closed-shell steps only; ±0.6 kcal/mol)

(barrier, reaction energy; kcal/mol)
COCCC(N)=S>>C=CC(N)=S.CO  57.7  +18.4
CCSC(C)(CC)OC>>C=C(CC)SCC.CO  64.6  +18.3
COC(=S)C(C)(N)OC>>C=C(N)C(=S)OC.CO  64.8  +14.2
C=C(NC)C(C)(S)OC>>C=C(S)C(=C)NC.CO  71.3  +17.2
C=C(NCCN)OC>>C#CNCCN.CO  89.8  +42.0
NC(=S)C(N)CO>>CO.N=CC(N)=S  108.8  +24.1